Isomers, calculated energies in kcal/mol (gas phase, no zero-point energy; best shapes found; ±0.5 kcal/mol)

CCC(=O)[S-]  0.0
C=C(O)C[S-]  20.3
C=C([O-])SC  28.2
C=C([S-])OC  34.1
C=COC[S-]  39.2
[CH2-]SC(C)=O  49.1
[CH-]=C(O)SC  74.5

---

N[C@]12CCC[C@@H]1CNS2  0.0
C[C@]12CC[C@@]1(N)SNC2  4.1
C=C1CNSC1(N)CC  5.8
C=C(CNS)C(=N)CC  18.9
CC[C@]1(N)SN2C[C@@]21C  27.1

---

N/C(=N\N=O)C(=O)CF  0.0
N=C(/N=[NH+]/[O-])C(=O)CF  11.9
N=C(C(=O)CF)[N+](=N)[O-]  14.9
N=C(C(=O)CF)N1NO1  61.2
N=C(C(=O)CF)[NH+]1[N-]O1  93.1

---

BC/C=C(/C)F  0.0
BC(C)(F)C=C  6.0
C[C@H](F)[C@@H]1BC1  12.7